Easiest reactions found, calculated (gas phase, electronic energies; products apart; closed-shell steps only; machine-learned potential, ±3 kJ/mol)

From C=C(O)CC(C)(F)CC
* C=C(O)/C=C(/C)CC.F, ΔE 70 kJ/mol, barrier 243 kJ/mol
* CCC(C)(F)CC(C)=O, ΔE -43 kJ/mol, barrier 246 kJ/mol
* C=C(O)CC(=C)CC.F, ΔE 84 kJ/mol, barrier 248 kJ/mol
* C=C(O)C/C(C)=C/C.F, ΔE 75 kJ/mol, barrier 266 kJ/mol
* C/C=C(\C)F.C=C(C)O, ΔE 107 kJ/mol, barrier 267 kJ/mol
* C=C(C)O.C=C(F)CC, ΔE 110 kJ/mol, barrier 269 kJ/mol
* C/C=C(/C)F.C=C(C)O, ΔE 102 kJ/mol, barrier 274 kJ/mol
* C=C=CC(C)(F)CC.O, ΔE 134 kJ/mol, barrier 366 kJ/mol
* C=C=O.CCC(C)(C)F, ΔE 70 kJ/mol, barrier 397 kJ/mol